Calculated relative energies of isomers, kcal/mol (gas phase, electronic energies; best shapes found; ±0.5 kcal/mol)

F[C@@H]1CS[C@@]12CCCO2  0
C/C=C\C(=O)C(F)CS  0
FC(CS)C1=CCCO1  3

NC(=O)C(=O)F  0
O=C(F)/C=[NH+]/[O-]  56
O=C(F)/C=[NH+]\[O-]  61
O=C(F)C1NO1  70

O/N=C(\CS)Oc1ccccc1  0
O/N=C1\CS[C@@H]2C=CC=C[C@H]2O1  20
[O-][N+]1=C(CS)OC12C=CC=CC2  45

O=C(Cl)/C(Cl)=N\O  0
O=C(Cl)/C(Cl)=[NH+]\[O-]  11
O=NC(Cl)C(=O)Cl  13